Calculated reaction path (electronic energies, gas phase; ±2 kJ/mol)

Cc1c[nH]ooo1 → C[C@]12OON[C@H]1O2

Start (Å)
C -0.63 -1.62 -0.40
C 0.01 -0.30 -0.19
C -0.25 0.56 0.79
N 0.44 1.79 0.93
O 0.95 2.13 -0.38
O 1.79 1.05 -0.70
O 0.94 -0.02 -1.17
H 0.12 -2.42 -0.37
H -1.38 -1.80 0.37
H -1.11 -1.66 -1.38
H -0.94 0.32 1.59
H -0.21 2.56 1.08

Saddle point (Å), 13 kJ/mol above the start
C -0.58 -1.67 -0.34
C -0.13 -0.25 -0.31
C -0.34 0.60 0.72
N 0.32 1.83 0.87
O 1.21 2.13 -0.23
O 1.83 1.02 -0.60
O 0.63 0.14 -1.35
H 0.28 -2.34 -0.26
H -1.26 -1.87 0.48
H -1.09 -1.89 -1.28
H -0.85 0.28 1.61
H -0.29 2.63 0.86

Product (Å), -177 kJ/mol from the start
C 0.06 -1.67 -0.24
C 0.08 -0.19 -0.25
C -0.69 0.78 0.49
N 0.16 1.87 0.80
O 1.24 1.74 -0.20
O 1.37 0.31 -0.41
O -0.93 0.53 -0.92
H 0.75 -2.05 0.51
H -0.94 -2.02 -0.03
H 0.37 -2.05 -1.22
H -1.49 0.59 1.18
H -0.25 2.74 0.46

Changing bonds at start, saddle and product (Å; atoms numbered as listed): O6-O7 1.45, 1.66, 2.37; C2-O6 2.29, 2.35, 1.39; C3-O7 2.37, 2.33, 1.45